Calculated reactions, lowest barriers found (electronic energies, gas phase; products apart; closed-shell steps only)

From C=N[C@@H]1C[C@@](N)(F)C1
- C=NC1CC(=N)C1.F: Ea = 181 ± 2 kJ/mol   ΔE = 67 ± 2 kJ/mol  (loss of hydrogen fluoride)
- C=NC1C=C(N)C1.F: Ea = 191 ± 2 kJ/mol   ΔE = 85 ± 2 kJ/mol  (loss of hydrogen fluoride)
- F[C@@]12C[C@@H](C1)NCN2: Ea = 304 ± 2 kJ/mol   ΔE = -1 ± 2 kJ/mol
- C=NC(C)CC(=N)F: Ea = 338 ± 9 kJ/mol   ΔE = -42 ± 2 kJ/mol

---

From C/C(=N\O)OC(F)(F)F
- C/C(=[NH+]\[O-])OC(F)(F)F: Ea = 246 ± 3 kJ/mol   ΔE = 75 ± 3 kJ/mol  ([1,2] hydrogen shift)
- CC(=O)N(O)C(F)(F)F: Ea = 282 ± 3 kJ/mol   ΔE = -23 ± 3 kJ/mol  ([1,3] shift of a group)
- C/C(F)=N\O.O=C(F)F: Ea = 299 ± 3 kJ/mol   ΔE = 39 ± 3 kJ/mol
- CC(N=O)OC(F)(F)F: Ea = 339 ± 3 kJ/mol   ΔE = 70 ± 3 kJ/mol  ([1,3] hydrogen shift)
- C=C(N=O)OC(F)(F)F.[H][H]: Ea = 349 ± 3 kJ/mol   ΔE = 234 ± 3 kJ/mol  (loss of hydrogen)

---

From O=C1CN1CBr
- C=NCBr.[C-]#[O+]: Ea = 120 ± 2 kJ/mol   ΔE = -64 ± 2 kJ/mol  (retro-[2+1] cycloaddition)
- BrC/N=C1/CO1: Ea = 172 ± 9 kJ/mol   ΔE = 36 ± 2 kJ/mol  ([1,3] shift of a group)
- C=NC(=C)OBr: Ea = 177 ± 9 kJ/mol   ΔE = 106 ± 2 kJ/mol
- C=C(O)/N=C/Br: Ea = 219 ± 9 kJ/mol   ΔE = -59 ± 2 kJ/mol

---

From Cc1ccc(C/C(=N/O)B(O)O)cc1
- CC1=CCC2(C=C1)C/C(=N/O)B(O)O2: Ea = 305 ± 4 kJ/mol   ΔE = 119 ± 4 kJ/mol
- CC1=C[C@H]2OB(O)/C(=N\O)C[C@@H]2C=C1: Ea = 354 ± 4 kJ/mol   ΔE = 113 ± 4 kJ/mol